Easiest reactions found, calculated (electronic energies, gas phase; relative to separate molecules; ±0.5 kcal/mol)

**C=CO.O=C=CCc1ccccc1**
- O=CC/C(O)=C/Cc1ccccc1: reaction energy -28.3 kcal/mol; Ea = 11.1 kcal/mol  (addition)
- O=C=CC[C@]12C=C[C@H](C=C1)[C@@H](O)C2: reaction energy 2.7 kcal/mol; Ea = 43.0 kcal/mol  ([4+2] cycloaddition)